Calculated reaction path (electronic energies, gas phase; ±3 kJ/mol)

CCC(SC)/C(Cl)=C(/C)S → C=S.CC/C=C(\Cl)C(C)S

23
reactant, positions in Å
C 1.573 2.778 -0.824
C 0.594 2.070 0.101
C 0.217 0.667 -0.380
S -0.732 0.800 -1.927
C -0.873 -0.946 -2.341
C -0.532 -0.114 0.655
Cl -1.990 0.645 1.224
C -0.165 -1.306 1.154
C -0.908 -2.074 2.202
S 1.349 -2.039 0.595
H 1.839 3.753 -0.419
H 1.147 2.927 -1.815
H 2.489 2.198 -0.937
H -0.316 2.661 0.218
H 1.031 1.967 1.096
H 1.135 0.124 -0.617
H -1.410 -1.487 -1.564
H 0.109 -1.391 -2.489
H -1.437 -0.999 -3.270
H -1.841 -1.585 2.458
H -0.297 -2.164 3.101
H -1.126 -3.083 1.846
H 1.093 -3.248 1.103

23
transition state, 186 kJ/mol above the reactant
C 1.616 2.943 -0.780
C 0.644 2.309 0.203
C 0.620 0.809 0.095
S -0.524 0.525 -1.922
C -0.993 -1.082 -1.880
C -0.186 -0.002 0.872
Cl -1.515 0.737 1.704
C -0.238 -1.422 0.692
C -1.185 -2.260 1.522
S 1.402 -2.148 0.490
H 1.624 4.026 -0.669
H 1.342 2.709 -1.808
H 2.630 2.580 -0.613
H -0.364 2.698 0.055
H 0.927 2.568 1.227
H 1.517 0.339 -0.284
H -0.687 -1.420 -0.499
H -0.375 -1.827 -2.371
H -2.054 -1.304 -1.825
H -2.197 -1.867 1.470
H -0.867 -2.274 2.564
H -1.185 -3.283 1.152
H 0.994 -3.203 -0.227

23
product, 111 kJ/mol relative to the reactant
C 1.687 2.834 -0.264
C 0.665 2.219 0.688
C 0.614 0.731 0.554
S -0.565 0.827 -2.822
C -1.028 -0.689 -3.090
C -0.472 -0.039 0.577
Cl -2.055 0.655 0.813
C -0.541 -1.536 0.441
C -0.793 -2.212 1.784
S 0.987 -2.153 -0.346
H 1.709 3.917 -0.161
H 1.445 2.594 -1.300
H 2.687 2.454 -0.058
H -0.324 2.638 0.510
H 0.932 2.472 1.717
H 1.561 0.220 0.419
H -1.366 -1.755 -0.238
H -0.319 -1.465 -3.362
H -2.067 -0.991 -2.995
H -1.690 -1.800 2.245
H 0.054 -2.047 2.447
H -0.935 -3.283 1.654
H 0.765 -3.436 -0.044

Bond lengths, start to saddle to product (Å; atoms in order): C3-S4 1.82, 2.34, 3.58; C5-H17 1.09, 1.45, 3.06; C8-H17 2.99, 1.27, 1.09


CNNOC(O)CCC=S → CN=N.OC(O)CCC=S

22
reactant, positions in Å
C -0.688 -2.029 2.175
N 0.646 -1.989 1.600
N 1.239 -0.749 1.794
O 0.653 0.284 0.931
C 1.114 0.190 -0.388
O 2.503 0.403 -0.459
C 0.326 1.197 -1.200
C -1.175 0.902 -1.189
C -1.898 1.818 -2.122
S -2.979 2.936 -1.693
H -1.086 -3.034 2.053
H -0.606 -1.808 3.236
H -1.374 -1.312 1.719
H 0.629 -2.261 0.620
H 2.196 -0.818 1.458
H 0.971 -0.819 -0.788
H 2.673 1.294 -0.137
H 0.508 2.193 -0.789
H 0.716 1.179 -2.219
H -1.335 -0.127 -1.526
H -1.572 1.001 -0.182
H -1.630 1.713 -3.173

22
transition state, 106 kJ/mol above the reactant
C 0.020 -3.036 2.358
N 0.760 -2.015 1.640
N 1.388 -1.132 2.222
O 0.009 0.463 0.956
C 0.478 0.271 -0.250
O 1.976 0.083 -0.235
C 0.154 1.375 -1.255
C -1.362 1.524 -1.389
C -1.718 2.542 -2.416
S -2.516 3.923 -2.154
H 0.307 -4.015 1.985
H 0.250 -2.928 3.412
H -1.039 -2.864 2.175
H 0.629 -1.930 0.622
H 1.721 -0.467 1.490
H 0.189 -0.706 -0.739
H 2.334 0.957 -0.052
H 0.575 2.308 -0.871
H 0.613 1.155 -2.221
H -1.775 0.559 -1.707
H -1.788 1.779 -0.422
H -1.376 2.318 -3.428

22
product, -122 kJ/mol relative to the reactant
C 0.014 -2.628 3.253
N 0.585 -1.694 2.287
N 1.821 -1.777 2.198
O -0.449 0.390 0.599
C 0.488 0.283 -0.422
O 1.808 0.460 0.069
C 0.151 1.310 -1.482
C -1.253 1.103 -2.054
C -1.485 2.025 -3.205
S -2.498 3.282 -3.218
H -0.702 -3.259 2.729
H 0.790 -3.226 3.723
H -0.532 -2.047 3.993
H -0.263 -0.323 1.235
H 2.107 -1.075 1.500
H 0.501 -0.725 -0.848
H 1.849 1.344 0.446
H 0.212 2.302 -1.029
H 0.904 1.254 -2.269
H -1.342 0.073 -2.412
H -1.999 1.268 -1.281
H -0.877 1.827 -4.088

Changing bonds at start, saddle and product (Å; atoms numbered as listed): N2-H14 1.02, 1.03, 1.93; N3-O4 1.47, 2.46, 3.52; O4-H14 2.56, 2.50, 0.97